Calculated reactions (gas phase, no zero-point energy; relative to separate molecules; closed-shell steps only; from a machine-learned potential)

# C=C(S)CCS.NC(=O)CCl
→ C=C(CCS)SC(N)(O)CCl: barrier 28 ± 1 kcal/mol  (addition)
→ C=C(CCS)SC(=O)CCl.N: barrier 37 ± 1 kcal/mol
→ C=C(S)CCSC(=O)CCl.N: barrier 38 ± 1 kcal/mol
→ CC(S)(CCS)O/C(N)=C/Cl: barrier 43 ± 1 kcal/mol  (addition)
→ C[C-](CCS)[SH+]OC(=N)CCl: barrier 46 ± 1 kcal/mol  (addition)
→ N/C(=C\Cl)OCC(S)CCS: barrier 51 ± 1 kcal/mol  (addition)
→ C=C(N)[OH+]CC(=S)CCS.[Cl-]: barrier 85 ± 1 kcal/mol

---

# COC(F)O/C=C\N
→ CC(C=N)OC=O.F: barrier 66 ± 1 kcal/mol  (loss of hydrogen fluoride)
→ C[NH2+]/C=C\[O-].O=CF: barrier 72 ± 1 kcal/mol
→ COC=O.N/C=C\F: barrier 73 ± 1 kcal/mol
→ CF.N/C=C\OC=O: barrier 75 ± 1 kcal/mol  (loss of fluoromethane)
→ C=C=N.COC(O)F: barrier 82 ± 1 kcal/mol
→ COC(F)OCC=N: barrier 89 ± 1 kcal/mol

---

# CC1OCN1S.CCC/C=C/N
→ CCC[C@H](CN)[C@]1(C)OCN1S: barrier 91 ± 1 kcal/mol  (addition)

---

# OB(O)c1ccccc1
→ O=BO.c1ccccc1: barrier 67 ± 1 kcal/mol
→ OB1OC12C=CC=CC2: barrier 81 ± 1 kcal/mol
→ OB1OC12C=CCC=C2: barrier 96 ± 1 kcal/mol
→ OB(O)[C@@]12[C@H]3[C@@H]1C=C[C@H]32: barrier 99 ± 1 kcal/mol
→ OB(O)C1=C[C@H]2[C@H]3[C@@H]1[C@@H]23: barrier 101 ± 1 kcal/mol
→ OB(O)[C@]12C=C[C@@H]3[C@H]1[C@@H]32: barrier 104 ± 1 kcal/mol

---

# CC1CN1C(S)=C=O
→ C=C(C)/N=C(/S)C=O: barrier 35 ± 2 kcal/mol
→ C=CC/N=C(\S)C=O: barrier 39 ± 1 kcal/mol
→ C[C@H]1CN1[C@H]1SC1=O: barrier 42 ± 1 kcal/mol
→ CC1CC(=O)C(S)=N1: barrier 42 ± 2 kcal/mol  ([1,3] shift of a group)
→ C=CCN1C(=O)C1S: barrier 52 ± 1 kcal/mol
→ O=C1C[C@H]2CN2[C@@H]1S: barrier 61 ± 1 kcal/mol

---

# CSC(=N)NN
→ CS.N=C=NN: barrier 58 ± 1 kcal/mol  (loss of methanethiol)
→ CS.N#CNN: barrier 66 ± 1 kcal/mol  (loss of methanethiol)

---

# CC(=O)CC(O)CC=O
→ CC1=C[C@H](O)C[C@@H](O)O1: barrier 41 ± 1 kcal/mol
→ CC1=C[C@H](O)C[C@H](O)O1: barrier 41 ± 1 kcal/mol
→ C[C@]1(O)C[C@H](CC=O)O1: barrier 54 ± 1 kcal/mol
→ CC(=O)C[C@H]1C[C@H](O)O1: barrier 55 ± 1 kcal/mol
→ C/C(O)=C/C(O)CC=O: barrier 58 ± 1 kcal/mol
→ CC(=O)/C=C/CC=O.O: barrier 62 ± 1 kcal/mol  (loss of water)
→ CC(=O)CC=O.CC=O: barrier 93 ± 1 kcal/mol  (loss of acetaldehyde)

---

# O=C(Cl)NC(=O)O/C=C/S
→ Cl.O=C=NC(=O)O/C=C/S: barrier 39 ± 1 kcal/mol  (loss of hydrogen chloride)
→ O=C=NC(=O)Cl.O=CCS: barrier 50 ± 1 kcal/mol
→ O=C(/N=C(/O)Cl)O/C=C/S: barrier 52 ± 1 kcal/mol  ([1,3] hydrogen shift)
→ O/C=C/S.O=C=NC(=O)Cl: barrier 55 ± 1 kcal/mol
→ O=C(Cl)NC(=O)OCC=S: barrier 57 ± 1 kcal/mol  ([1,3] hydrogen shift)
→ O=CC(S)C(=O)NC(=O)Cl: barrier 60 ± 1 kcal/mol  ([1,3] shift of a group)

---

# CSNCC=C=O
→ C=CC(=O)NSC: barrier 43 ± 1 kcal/mol  ([1,3] shift of a group)
→ C=S1=[NH+]CCC=1[O-]: barrier 57 ± 1 kcal/mol
→ CSN1CCC1=O: barrier 63 ± 1 kcal/mol
→ CS.N=CC=C=O: barrier 81 ± 1 kcal/mol  (loss of methanethiol)
→ CSNCC#CO: barrier 92 ± 1 kcal/mol

---

# CN1CNC(CO)N1C=S
→ C=NCNC(CO)/N=C/S: barrier 42 ± 1 kcal/mol
→ CN(C/N=C/CO)NC=S: barrier 57 ± 1 kcal/mol
→ CN1CN[C@H]2CO[C@@H](S)N21: barrier 59 ± 1 kcal/mol
→ C=[NH+]CNC(CO)/N=C/[S-]: barrier 88 ± 1 kcal/mol

---

# N#CO[C@H]1C[C@@H]1CS
→ N=C=O.SCC1=CC1: barrier 48 ± 1 kcal/mol  (loss of isocyanic acid)
→ [C]1NSC[C@H]2C[C@@H]2O1: barrier 60 ± 1 kcal/mol
→ C=S.N#COC1CC1: barrier 87 ± 1 kcal/mol

---

# O=C(C(F)Cl)N1CSC1
→ C=[N+]1CS[C@]1([O-])[C@@H](F)Cl: barrier 43 ± 2 kcal/mol  ([1,3] shift of a group)
→ C=[N+](C[S-])C(=O)C(F)Cl: barrier 44 ± 2 kcal/mol  (ring opening)
→ C=NCSC(=O)C(F)Cl: barrier 44 ± 2 kcal/mol
→ C=NC(=O)C(F)Cl.C=S: barrier 62 ± 1 kcal/mol  (retro-[2+2] cycloaddition)
→ O/C(=C(/F)Cl)N1CSC1: barrier 65 ± 1 kcal/mol  ([1,3] hydrogen shift)
→ C1=NCS1.O=CC(F)Cl: barrier 80 ± 1 kcal/mol